Ring opening, calculated reaction energy and barrier (electronic energies, gas phase; closed-shell steps only; from a machine-learned potential)

(reaction energy, barrier; kJ/mol)
- N#CC1=C=NCC=C=N1 → C=CC#[N+][C-](C#N)C#N: -112 ± 3, 14 ± 3
- COC1=C(C=C=C(C)C)S1 → CO[C]C(=S)C=C=C(C)C: 39 ± 3, 52 ± 3
- CC(C)(F)[BH2-][O+]1C2ONCN21 → CC(C)(F)[BH2-]O[N+]1=CONC1: -89 ± 3, 52 ± 3
- ClC1=C(N2NS2)C(Br)C1 → N=S=NC1=C(Cl)CC1Br: -137 ± 3, 95 ± 9
- CC1(Br)C(C=N)=C(N)N1N → C/C(Br)=C(C=N)/C(N)=N/N: -40 ± 3, 100 ± 3
- O=C1C(=S)[C@@H]2N[C@H]12 → O=C1C=[NH+]C=C1[S-]: -79 ± 9, 109 ± 9
- CCC1=CCC1(C)C=O → C=C/C(CC)=C(/C)C=O: -31 ± 2, 112 ± 2
- C[C@@]12CN=C1OC[C@H]2Br → C=NC1=C(C)C(Br)CO1: -86 ± 3, 118 ± 3
- O=C1C(P)=CC1CO → O=C=C(P)/C=C\CO: -5 ± 2, 120 ± 2
- CC1=C[C@@H](N)[C@]1(C)[C@H](C)N → CC(/C=C/N)=C(/C)C(C)N: -35 ± 3, 121 ± 3
- COC1(F)C=NO1 → CO/C(F)=C/N=O: 18 ± 2, 137 ± 3
- CN1C(=S)C2=C1CN2 → C=C1C(=N)C(=S)N1C: -307 ± 2, 139 ± 2
- CC1(Br)C(C=N)=C(N)N1N → C/C(Br)=C(C=N)\C(N)=N/N: -41 ± 3, 156 ± 9
- C[C@@H]1N=N[C@@]1(C)CN → C/C=N/N=C(\C)CN: -54 ± 2, 158 ± 2
- C[C@@]1(F)N[C@H]1C=N → C/C(F)=[NH+]\[CH-]C=N: 59 ± 2, 171 ± 2
- CN=C=C1CC(N)N1C → CN=C=C(CC=[NH2+])[N-]C: 141 ± 9, 173 ± 9
- ON1[C@@H]2C=CC[C@@H]21 → O[N+]1=CCC=C[CH-]1: 43 ± 2, 193 ± 9
- C[C@@]1(S)O[C@H]1C(=O)O → CC(=[SH+])O/C=C(/[O-])O: 152 ± 2, 203 ± 2
- C/C=C1/CCC(=O)C(=S)O1 → C/C=C(\[O-])CCC(=O)C#[S+]: 216 ± 9, 223 ± 9